Loss of acetylene, calculated (gas phase, no zero-point energy; products apart; closed-shell steps only; machine-learned potential, ±0.6 kcal/mol)

reaction energy in kcal/mol
C#CC(C)C(=N)/C(Cl)=C/C>>C#C.C=CC(=N)/C(Cl)=C/C  +27.9
C#C[SiH](O)C(=O)CC>>C#C.CCC(=O)[SiH]=O  +54.6
C=CO/C=C/SN>>C#C.NSCC=O  +23.3
C=COC#CC(=O)Cl>>C#C.O=C=CC(=O)Cl  -8.0
C=CC(P)(BC)C(=C)F>>C#C.CB/C(P)=C(\C)F  +32.5
C=CC1(C)COC=C1C>>C#C.CC1=C(C)COC1  +39.9